Lowest calculated barriers found (gas phase, electronic energies; reactants and products apart; closed-shell steps only; machine-learned potential)

Reactions of CCNC=O.ON1SN2CC12

| product | barrier (kcal/mol) | reaction energy (kcal/mol) | kind |
|---|---|---|---|
| CCN[C@H](O)ON1SN2C[C@@H]21 | 33.2 ± 0.8 | 2.1 ± 0.8 | addition |


Reactions of CC[C@]1([C@](C)(Cl)C#N)NO1

| product | barrier (kcal/mol) | reaction energy (kcal/mol) | kind |
|---|---|---|---|
| CCNC(=O)C(C)(Cl)C#N | 41.4 ± 2.1 | -62.0 ± 0.7 |  |
| C/C=C(\NO)C(C)(Cl)C#N | 70.6 ± 0.7 | -1.8 ± 0.7 |  |


Reactions of COC([CH-]C#N)C(F)F

| product | barrier (kcal/mol) | reaction energy (kcal/mol) | kind |
|---|---|---|---|
| CO[C@H](F)[C@@H](F)[CH-]C#N | 34.2 ± 0.6 | -3.4 ± 0.6 |  |
| COC(C=C=N)[C-](F)F | 73.1 ± 0.7 | 56.3 ± 0.7 | [1,5] hydrogen shift |


Reactions of CCN1CC=CC1(C)O

| product | barrier (kcal/mol) | reaction energy (kcal/mol) | kind |
|---|---|---|---|
| CCNC/C=C\C(C)=O | 37.6 ± 0.6 | 5.8 ± 0.6 |  |
| CCn1cccc1C.O | 44.4 ± 0.7 | -10.2 ± 0.6 | loss of water |
| C.CCn1cccc1O | 68.6 ± 0.6 | -1.0 ± 0.6 | loss of methane |
| C.CCN1CC=CC1=O | 69.0 ± 0.6 | -10.2 ± 0.6 | loss of methane |
| CCN1CC1/C=C(\C)O | 71.4 ± 2.1 | 24.9 ± 0.6 | [1,3] shift of a group |


Reactions of C=C(C)C1(Br)CN1

| product | barrier (kcal/mol) | reaction energy (kcal/mol) | kind |
|---|---|---|---|
| Br.C=C(C)C1=NC1 | 32.5 ± 0.5 | 20.5 ± 0.6 | loss of hydrogen bromide |
| C=[NH+][C-](Br)C(=C)C | 43.0 ± 0.5 | 16.6 ± 0.5 | ring opening |
| CC1=C(Br)CNC1 | 50.1 ± 2.1 | -21.5 ± 0.5 | [1,3] shift of a group |
| C=C(C)C(=N)CBr | 51.5 ± 0.5 | -19.0 ± 0.5 |  |
| CC(C)=C(Br)C=N | 57.5 ± 2.1 | -18.3 ± 0.5 |  |


Reactions of CCC(S)O/C=C(/C)S

| product | barrier (kcal/mol) | reaction energy (kcal/mol) | kind |
|---|---|---|---|
| CC(S)C=O.CCC=S | 39.2 ± 0.6 | 9.5 ± 0.6 |  |
| C/C(S)=C/O.CCC=S | 42.8 ± 0.6 | 13.4 ± 0.6 |  |
| C/C=C/S.CC(S)C=O | 47.8 ± 0.6 | 10.5 ± 0.6 |  |
| C/C=C/O/C=C(/C)S.S | 62.0 ± 0.6 | 21.0 ± 0.6 | loss of hydrogen sulfide |
| CCC(S)OCC(C)=S | 77.7 ± 0.6 | 0.9 ± 0.6 |  |